Computed reactions, easiest found (gas phase, electronic energies; reactants and products apart; closed-shell steps only)

reactant: CCC1=C=CSC(=O)CC1
product: CCC1=C(C=S)C(=O)CC1
reaction energy: -109 ± 3 kJ/mol
barrier: 164 ± 3 kJ/mol

reactant: CCC1=C=CSC(=O)CC1
product: C#CC1(CC)CCC(=S)O1
reaction energy: 19 ± 3 kJ/mol
barrier: 187 ± 3 kJ/mol

reactant: CCC1=C=CSC(=O)CC1
product: C/C=C1/CCC2(O)SC=C12
reaction energy: 12 ± 3 kJ/mol
barrier: 230 ± 3 kJ/mol

reactant: CCC1=C=CSC(=O)CC1
product: C#C/C(=C\CC(=O)S)CC
reaction energy: 30 ± 3 kJ/mol
barrier: 232 ± 3 kJ/mol

reactant: CCC1=C=CSC(=O)CC1
product: CC/C(=C\C=S)CC=C=O
reaction energy: 14 ± 3 kJ/mol
barrier: 272 ± 3 kJ/mol


reactant: Cl.Fc1ccc(C2CO2)cc1
product: OCC(Cl)c1ccc(F)cc1
reaction energy: -124 ± 3 kJ/mol
barrier: 105 ± 3 kJ/mol

reactant: Cl.Fc1ccc(C2CO2)cc1
product: F[C@]1(Cl)C=C[C@H]([C@@H]2CO2)C=C1
reaction energy: 71 ± 3 kJ/mol
barrier: 197 ± 3 kJ/mol

reactant: Cl.Fc1ccc(C2CO2)cc1
product: FC1=CC=C([C@@H]2CO2)C[C@H]1Cl
reaction energy: 63 ± 3 kJ/mol
barrier: 213 ± 3 kJ/mol


reactant: C1=CCC=C1.N#CCC1CO1
product: C1=C[C@H]2C[C@@H]1C(C[C@@H]1CO1)=N2
reaction energy: -17 ± 3 kJ/mol
barrier: 113 ± 3 kJ/mol

reactant: C1=CCC=C1.N#CCC1CO1
product: C1=C[C@H]2C[C@@H]1C(C[C@H]1CO1)=N2
reaction energy: -17 ± 3 kJ/mol
barrier: 119 ± 3 kJ/mol

reactant: C1=CCC=C1.N#CCC1CO1
product: C(=C[C@@H]1CO1)=N[C@H]1C=CCC1
reaction energy: 40 ± 3 kJ/mol
barrier: 167 ± 3 kJ/mol

reactant: C1=CCC=C1.N#CCC1CO1
product: C(=C[C@@H]1CO1)=N[C@@H]1C=CCC1
reaction energy: 40 ± 3 kJ/mol
barrier: 174 ± 3 kJ/mol

reactant: C1=CCC=C1.N#CCC1CO1
product: C1=CC(/N=C/CC2CO2)C=C1
reaction energy: 11 ± 3 kJ/mol
barrier: 196 ± 3 kJ/mol

reactant: C1=CCC=C1.N#CCC1CO1
product: N#C[C@@H]([C@H]1C=CCC1)[C@H]1CO1
reaction energy: -84 ± 3 kJ/mol
barrier: 200 ± 3 kJ/mol

reactant: C1=CCC=C1.N#CCC1CO1
product: N#CC[C@@H]1O[C@@H]1[C@H]1C=CCC1
reaction energy: -95 ± 3 kJ/mol
barrier: 222 ± 3 kJ/mol

reactant: C1=CCC=C1.N#CCC1CO1
product: N#CC[C@@H]1C[C@H]2C=C[C@H](C2)O1
reaction energy: -173 ± 3 kJ/mol
barrier: 233 ± 3 kJ/mol

reactant: C1=CCC=C1.N#CCC1CO1
product: N#CC[C@@H]1O[C@H]1[C@@H]1C=CCC1
reaction energy: -96 ± 3 kJ/mol
barrier: 233 ± 3 kJ/mol

reactant: C1=CCC=C1.N#CCC1CO1
product: N#CC[C@@]1([C@@H]2C=CCC2)CO1
reaction energy: -98 ± 3 kJ/mol
barrier: 248 ± 3 kJ/mol

reactant: C1=CCC=C1.N#CCC1CO1
product: N=C(C[C@@H]1CO1)[C@@H]1C=C=CC1
reaction energy: 242 ± 9 kJ/mol
barrier: 397 ± 3 kJ/mol


reactant: C#[N+][O-].N#CC1CO1
product: [C-]#[N+]OC(=N)C1CO1
reaction energy: 21 ± 2 kJ/mol
barrier: 139 ± 2 kJ/mol


reactant: CNC(=O)C#CP
product: CNC(=O)C1=[PH]=C1
reaction energy: 8 ± 2 kJ/mol
barrier: 230 ± 9 kJ/mol

reactant: CNC(=O)C#CP
product: C=N.O=C=C=CP
reaction energy: 182 ± 2 kJ/mol
barrier: 261 ± 2 kJ/mol

reactant: CNC(=O)C#CP
product: C#CP.CN=C=O
reaction energy: 76 ± 2 kJ/mol
barrier: 299 ± 2 kJ/mol

reactant: CNC(=O)C#CP
product: C/N=C1\O\C1=C/P
reaction energy: 144 ± 2 kJ/mol
barrier: 336 ± 2 kJ/mol


reactant: C=NC/C(N)=C/N
product: N=C1CNCC1N
reaction energy: -50 ± 2 kJ/mol
barrier: 250 ± 9 kJ/mol

reactant: C=NC/C(N)=C/N
product: CN1CC1(N)C=N
reaction energy: 62 ± 2 kJ/mol
barrier: 282 ± 2 kJ/mol


reactant: CCC(CC)(CCO)OSC
product: C=S.CCC(O)(CC)CCO
reaction energy: 43 ± 3 kJ/mol
barrier: 249 ± 3 kJ/mol

reactant: CCC(CC)(CCO)OSC
product: C=O.CCC(C)(CC)OSC
reaction energy: 77 ± 3 kJ/mol
barrier: 403 ± 3 kJ/mol


reactant: C1CC1C1CO1.NN
product: NNC(CO)C1CC1
reaction energy: -138 ± 2 kJ/mol
barrier: 198 ± 2 kJ/mol

reactant: C1CC1C1CO1.NN
product: C[C@@H](CNN)[C@@H]1CO1
reaction energy: -108 ± 2 kJ/mol
barrier: 345 ± 9 kJ/mol